Retro-[2+2] cycloaddition, calculated (electronic energies, gas phase; products apart; closed-shell steps only; from a machine-learned potential)

(barrier, reaction energy; kcal/mol)
C#CC1OC(=O)C1=C | C#CC=C=C.O=C=O | 45.4 ± 0.3 | -7.3 ± 0.4
CC1(C)OC2NN21 | C1=NN1.CC(C)=O | 53.5 ± 0.5 | +18.1 ± 0.5
C=C(C(=O)O)C1(C)CCO1 | C=C(C)C(=C)C(=O)O.C=O | 60.3 ± 2.0 | +14.1 ± 0.4
N[C@@]1(CF)CS[C@H]1F | C=C(N)CF.FC=S | 62.2 ± 2.1 | +23.0 ± 0.6
C#CC[C@@]1(Br)OC[C@H]1CC | C#CC/C(Br)=C\CC.C=O | 67.2 ± 2.1 | +18.0 ± 0.7
CC[C@@]1(O)CC[C@H]1C | C/C=C(/O)CC.C=C | 67.4 ± 2.0 | +22.4 ± 0.3
C[C@@H]1P2NC[C@]2(S)[C@@]1(C)F | C=N.C[C@@H]1P=C(S)[C@@]1(C)F | 69.0 ± 2.1 | +26.6 ± 0.7
CC1C=C(Cl)O1 | C#CCl.CC=O | 69.2 ± 0.4 | +24.6 ± 0.4
CCC1(C)CCS1 | C=C.CCC(C)=S | 70.5 ± 0.5 | +24.8 ± 0.5
C=N/C=C1\CCO1 | C=C=CN=C.C=O | 83.5 ± 0.7 | +29.5 ± 0.5